[1,4] hydrogen shift, calculated (gas phase, no zero-point energy; closed-shell steps only; from a machine-learned potential)

reaction energy, barrier in kcal/mol
O=C=C1C(Cl)N1O>>O=CC1=[N+]([O-])C1Cl  +3 ± 1  46 ± 1
C=C(Br)N1COCC(P)S1>>C[C-](Br)[N+]1=COCC(P)S1  +40 ± 1  62 ± 1
C=C(NN)C(=N)COC>>C=C([N-]N)C(=[NH2+])COC  +28 ± 2  37 ± 1
C=CC(C)C(=O)C(=N)N=O>>C=C/C(C)=C(/[O-])C(N)=[N+]=O  +7 ± 2  66 ± 2
CC(N)C#CSN>>CC(N)/C=[C-]/[S+]=N  +21 ± 1  68 ± 1
C=C1NCC(C#N)S1>>CC1=[NH+][CH-]C(C#N)S1  +29 ± 1  80 ± 1